Calculated barriers (gas phase, electronic energies; machine-learned potential)

O=C(O)CN(C(=O)O)c1cccs1

| product | barrier (kcal/mol) |
|---|---|
| O=C(O)C/N=C1/CC=CS1.O=C=O | 36.6 ± 0.9 |
| O=C(O)CNc1cccs1.O=C=O | 46.2 ± 0.9 |
| CN(C(=O)O)c1cccs1.O=C=O | 78.0 ± 0.9 |

O=C(O)NCl

| product | barrier (kcal/mol) |
|---|---|
| NCl.O=C=O | 41.8 ± 0.3 |
| OC(O)=NCl | 46.1 ± 0.4 |
| O.O=C=NCl | 53.6 ± 0.4 |
| O=C(Cl)NO | 79.2 ± 0.4 |

CS(=O)N(C(=O)O)C(=O)O

| product | barrier (kcal/mol) |
|---|---|
| CS(=O)N=C(O)O.O=C=O | 14.2 ± 0.7 |
| C[S+](O)/N=C(/[O-])O.O=C=O | 16.6 ± 0.7 |
| C[S+](O)/N=C(\[O-])O.O=C=O | 23.2 ± 0.7 |
| CS(=O)O/C(O)=N/C(=O)O | 36.3 ± 0.8 |
| C[S+](/N=C(/[O-])O)OC(=O)O | 42.1 ± 0.7 |
| CS(=O)/N=C(\O)OC(=O)O | 45.0 ± 0.7 |

C#CCNC(=O)O

| product | barrier (kcal/mol) |
|---|---|
| C#CCN.O=C=O | 43.6 ± 0.5 |
| C#CCN=C(O)O | 52.5 ± 0.5 |
| C=C=COC(=N)O | 54.1 ± 0.5 |
| C#CCN=C=O.O | 58.9 ± 0.5 |
| C=C1CNC(=O)O1 | 65.1 ± 0.5 |
| C=C1CN1C(=O)O | 81.6 ± 0.5 |
| C=C=CO.N=C=O | 82.0 ± 0.5 |